Calculated reactions, lowest barriers found (gas phase, no zero-point energy; products apart; closed-shell steps only)

CSC(C)CN(C)N
1. C/N=C/C(C)SC.N; activation energy 74.2 ± 0.6 kcal/mol; energy change -13.5 ± 0.6 kcal/mol
2. C=CCN(C)N.CS; activation energy 74.9 ± 2.1 kcal/mol; energy change 25.5 ± 0.6 kcal/mol